Calculated barriers (electronic energies, gas phase; relative to separate molecules; machine-learned potential, ±3 kJ/mol)

reactant: C=C=C1[S:3][C:4]1=O.N[CH:1]=[C:2]=CS
product: C=C=C1[S:3][CH:1](N)/[C:2](=C\S)[C:4]1=O
bonds: broken S3-C4; formed C1-S3, C2-C4
barrier: 23 kJ/mol

reactant: C=C=C1S[C:2]1=[O:3].NC=C=C[SH:1]
product: C=C=C1S[C:2]1([S:1]C=C=CN)[OH:3]
bonds: broken S1-H4; formed S1-C2, H4-O3
barrier: 150 kJ/mol